C[Si](C)(C)CC=N with 7 partners: lowest calculated barriers found (gas phase, no zero-point energy; reactants and products apart; closed-shell steps only; machine-learned potential, ±0.6 kcal/mol)

barrier and reaction energy in kcal/mol
formic acid → C[Si](C)(C)CC(N)OC=O   1.3   -15.8
phosphaethene → CPN/C=C/[Si](C)(C)C   16.0   -33.6
hydrogen fluoride → C[Si](C)(C)CC(N)F   28.0   -15.7
hydroxylamine → C[Si](C)(C)CC(N)ON   31.1   -18.0
vinyl alcohol → CC(O)N/C=C\[Si](C)(C)C   37.5   -21.3
methyl vinyl ether → COCCN/C=C\[Si](C)(C)C   45.6   -13.3
hydrogen bromide → C[Si](C)(C)CC(=N)Br.[H][H]   57.2   8.8